Isomers, calculated energies in kJ/mol (gas phase, electronic energies; best shapes found; machine-learned potential, ±3 kJ/mol)

isomer,energy
CC#C[C@@H]1CC[C@@H](CCl)C1=O,0
CC#C/C=C/CC(C=O)CCl,82
CC#CC(C=O)CC/C=C/Cl,100
CC=C=CCCC(=C=O)CCl,100
C=C=C=CC(=O)C(CC)CCl,104
C=CC(CCl)/C(O)=C\C#CC,106
C=CC(C#CC)/C(O)=C/CCl,119
CC1=C=C2CC[C@@H](CCl)[C@@H]2O1,160

isomer,energy
C[C@@H]1CCCN[C@@H]1O,0
CC1(CO)CCCN1,24
C/C(=C/O)CCCN,78

isomer,energy
CC(Br)=C=CCC=O,0
CC=C=C(Br)CC=O,3
OC1CC=C=C(Br)C1,73

isomer,energy
C=NC(=C)C(=O)C(=C)O,0
OC1=C2OCC2=NCC1,48
C=NC1=C(C(=C)O)OC1,98